Calculated reaction energies (gas phase, no zero-point energy; reactants and products apart; from a machine-learned potential)

SSC1=N[NH:1][CH2:2]1 → SSC(N=[NH:1])=[CH2:2] (ring opening): broken N1-C2; reaction energy -3 ± 1 kcal/mol

SS[C:1]1=[N:2][NH:3][CH2:4]1 → SS[C:1]#[N:2].[NH:3]=[CH2:4] (retro-[2+2] cycloaddition): broken C1-C4, N2-N3; reaction energy -15 ± 1 kcal/mol

SS[C:1]1=NN[CH2:2]1 → SS[CH:1]1N=[NH+][CH-:2]1 ([1,2] hydrogen shift): broken C2-H3; formed C1-H3; reaction energy 27 ± 1 kcal/mol

O=[C:1]1N=C[CH:2]1S → O=[C:1]=N/C=[CH:2]/S (ring opening): broken C1-C2; reaction energy -20 ± 1 kcal/mol

O=[C:1]1[N:2]=[CH:3][CH:4]1S → O=[C:1]=[CH:4]S.[N:2]#[CH:3] (retro-[2+2] cycloaddition): broken C1-N2, C3-C4; reaction energy 8 ± 1 kcal/mol

O=C1N=[CH:1][CH:2]1S → [O-]/C([N+]#[CH:1])=[CH:2]/S (ring opening): broken C1-C2; reaction energy 47 ± 2 kcal/mol

O=C1C([SH:3])[CH:2]=[N:1]1 → O=C1[C@@H]2[C@H:2]([NH:1]1)[S:3]2 (rearrangement): broken S3-H4; formed N1-H4, C2-S3; reaction energy -5 ± 1 kcal/mol

O=[C:1]1[N:2]=C[CH:3]1[SH:4] → O=[C:1]([CH:3]1C=[N:2]1)[SH:4] (rearrangement): broken C1-N2, C3-S4; formed C1-S4, N2-C3; reaction energy 10 ± 1 kcal/mol

CCC(S)[CH:1]=[O:2].NCCC(=[O:3])[OH:4] → CC[C@H](S)[C@@H:1]([OH:2])[O:3]C(CCN)=[O:4] (addition): broken O4-H5; formed C1-O3, O2-H5; reaction energy -11 ± 1 kcal/mol

CCC(S)[CH:1]=[O:2].NC[CH2:3]C(O)=[O:4] → CC[C@H](S)[C@H:1]([OH:2])[O:4]/C(O)=[CH:3]\CN (addition): broken C3-H5; formed C1-O4, O2-H5; reaction energy 15 ± 1 kcal/mol

CCC(C=O)[SH:1].NCC[C:2](=O)[OH:3] → CCC(C=O)[S:1][C:2](=O)CCN.[OH2:3] (exchange): broken S1-H4, C2-O3; formed S1-C2, H4-O3; reaction energy 4 ± 1 kcal/mol

CCC(C=O)[SH:1].NC[CH2:2][C:3](=O)O → CCC(C=O)[S:1][C:3](=O)O.NC[CH3:2] (exchange): broken S1-H4, C2-C3; formed S1-C3, H4-C2; reaction energy 2 ± 1 kcal/mol

NC/[N:4]=C/[CH2:3][CH2:2][NH2:1] → NC[NH:4]C=[CH2:3].[NH:1]=[CH2:2] (fragmentation): broken N1-H5, C2-C3; formed N4-H5; reaction energy 25 ± 1 kcal/mol

NC/[N:3]=C/[CH2:2]C[NH2:1] → NC[NH:3]/C=[CH:2]\C[NH2:1] (rearrangement): broken N1-H4, C2-H5; formed N1-H5, N3-H4; reaction energy 2 ± 1 kcal/mol

NC[CH2:1]/C=N/[CH2:2][NH2:3] → NC/[CH:1]=C\N=[CH2:2].[NH3:3] (loss of ammonia): broken C1-H4, C2-N3; formed N3-H4; reaction energy 17 ± 1 kcal/mol

NC[CH2:1]/C=[N:2]/CN → NC/[CH:1]=C/[NH:2]CN ([1,3] hydrogen shift): broken C1-H3; formed N2-H3; reaction energy 3 ± 1 kcal/mol

NC[CH2:1]/C=N/[CH2:2][NH2:3] → NC/[CH:1]=C/N=[CH2:2].[NH3:3] (loss of ammonia): broken C1-H4, C2-N3; formed N3-H4; reaction energy 17 ± 1 kcal/mol